[R]CN=C=S with borohydride: computed barriers for 8 substituents R (gas phase, no zero-point energy; relative to the pair in contact; products in contact; lowest routes found; from a machine-learned potential, ±2 kJ/mol)

R = 2-oxopropyl: CC(=O)CCN=C=S.[BH4-] → B.CCC(C)=O.N#C[S-]

| R | barrier (kJ/mol) | reaction energy (kJ/mol) |
|---|---|---|
| methoxycarbonyl | 100 | -71 |
| vinyl | 101 | -58 |
| H | 102 | -51 |
| ethyl | 115 | -43 |
| 2-oxopropyl | 118 | -51 |
| cyclopropyl | 119 | -42 |
| dimethylphosphino | 119 | -56 |
| aminomethyl | 123 | -21 |